Isomers, calculated energies in eV (electronic energies, gas phase; best shapes found)

OCC1=NNCO1  0.00
OCC1N=NCO1  0.14 ± 0.02
O=CC1NNCO1  0.30 ± 0.02
C=[NH+][N-]C(O)C=O  1.07 ± 0.02
O[C@@H]1[C@H]2OCNN12  1.29 ± 0.02

---

CC(=O)N(S)CF  0.00
C/C(O)=[N+](/[S-])CF  0.43 ± 0.02
C/C(=N\S)OCF  0.62 ± 0.02
C=C(O)N(S)CF  0.97 ± 0.02
C/C(=N\CF)OS  1.02 ± 0.02

---

COC[C@@H]1C[C@H](O)CCO1  0.00
COCC(C)OCCC=O  0.53 ± 0.02
COC/C=C/C(O)CCO  0.65 ± 0.02
COC/C=C\C(O)CCO  0.79 ± 0.02
COCC(C)OC/C=C/O  0.92 ± 0.02

---

CC1=NC2(C=C1)[SiH2]NN=C2C  0.00
C=C(N=N)C1=NC(C)=CC1[SiH3]  1.82 ± 0.03
C=C(N=N)C1([SiH3])C=CC(C)=N1  1.93 ± 0.03
C=C1[N-][NH2+][SiH2]C12C=CC(C)=N2  2.06 ± 0.03
C=C(N=N)C1C=C(C)N=C1[SiH3]  2.21 ± 0.03
C=C=NNC1(C)C=CC([SiH3])=N1  2.76 ± 0.03

---

COCC[Si](Cl)(Br)N=C=O  0.00
CO[C@@H]1C[Si@](Cl)(Br)OC1=N  0.27 ± 0.03
COCC[Si](Cl)(Br)OC#N  0.96 ± 0.03

---

CCC(=O)[SiH](O)SN  0.00
C/C=C(\O)[SiH](O)SN  0.17 ± 0.02
CC/C(O)=[Si](\O)SN  1.52 ± 0.02
CCC1(O)[Si-](O)[S+]1N  1.60 ± 0.03

---

CC[Si]1(NS)CNN1  0.00
CC[SiH](/C=N\N)NS  0.42 ± 0.02
CC[SiH](CN=N)NS  0.53 ± 0.02
CC[SiH](N=[SH+])N(C)[NH-]  1.31 ± 0.03
CC/[Si](CN[NH-])=[NH+]/S  2.58 ± 0.09

---

C[C@@]1(N)CCC[C@H]1F  0.00
C=CC(C)(N)CCF  0.86 ± 0.02
C[C@@H]1[C@@H](CF)[C@]1(C)N  1.07 ± 0.02
C[C@@H]1N[C@@]1(C)CCF  1.18 ± 0.02

---

CC(=S)C1(C)CNCC=C1O  0.00
C=C=C(O)C(C)(CN)C(C)=S  1.27 ± 0.03
C=C=C(O)C(C)(CN)C(=C)S  1.58 ± 0.03

---

SNC1(Br)C=CCCS1  0.00
[S-]/[NH+]=C(Br)\C=C\CCS  0.72 ± 0.03
SCCC=C=C(Br)NS  1.51 ± 0.03